Computed reactions and their energies (gas phase, electronic energies; products apart; machine-learned potential, ±0.6 kcal/mol)

Reactions of CCC(CO)C(=O)Br
  Br.CCC(=C=O)CO   energy change 30.8 kcal/mol  (loss of hydrogen bromide)
  C=O.CC/C=C(/O)Br   energy change 39.8 kcal/mol  (loss of formaldehyde)
  CC[C@H]1CO[C@]1(O)Br   energy change 18.0 kcal/mol
  C=C(CC)C(=O)Br.O   energy change 10.9 kcal/mol  (loss of water)
  CC[C@H]1CO[C@@]1(O)Br   energy change 17.4 kcal/mol
  C=O.CCCC(=O)Br   energy change 19.5 kcal/mol  (loss of formaldehyde)